Lowest calculated barriers found (electronic energies, gas phase; reactants and products apart; machine-learned potential)

reactant: C=C1C=NC1.C=c1ooc(=S)c1=C
product: C=C1CN2Cc3c(ooc3=S)CC12
barrier: 17 ± 4 kJ/mol
reaction energy: -188 ± 4 kJ/mol

reactant: C=C1C=NC1.C=c1ooc(=S)c1=C
product: S=c1ooc2c1CCC1(C=NC1)C2
barrier: 60 ± 4 kJ/mol
reaction energy: -246 ± 4 kJ/mol

reactant: C=C1C=NC1.C=c1ooc(=S)c1=C
product: S=c1ooc2c1CC1(C=NC1)CC2
barrier: 62 ± 4 kJ/mol
reaction energy: -247 ± 4 kJ/mol

reactant: C=C1C=NC1.C=c1ooc(=S)c1=C
product: C=C1OOC2=C1CC1C(=C)CN1S2
barrier: 75 ± 4 kJ/mol
reaction energy: -95 ± 4 kJ/mol

reactant: C=C1C=NC1.C=c1ooc(=S)c1=C
product: C=C1OOC(=S)C12CC1=CN(C1)C2
barrier: 133 ± 4 kJ/mol
reaction energy: 110 ± 4 kJ/mol

reactant: C=C1C[C@H](C)CSN2OC[C@@H]12
product: C=C1C=NSCC(C)C1.C=O
barrier: 106 ± 9 kJ/mol
reaction energy: -117 ± 3 kJ/mol

reactant: CC(N)CC1=CS1
product: CC1CC([S-])=C[NH2+]1
barrier: 68 ± 3 kJ/mol
reaction energy: -60 ± 2 kJ/mol

reactant: CC(N)CC1=CS1
product: CC(N)CC=C=S
barrier: 142 ± 9 kJ/mol
reaction energy: -106 ± 2 kJ/mol

reactant: CC(N)CC1=CS1
product: C=C1CS1.CC=N
barrier: 173 ± 2 kJ/mol
reaction energy: 0 ± 2 kJ/mol

reactant: CC(N)CC1=CS1
product: CC(N)C=C=CS
barrier: 177 ± 3 kJ/mol
reaction energy: -51 ± 2 kJ/mol

reactant: CC(N)CC1=CS1
product: C=C1CS1.C=CN
barrier: 212 ± 2 kJ/mol
reaction energy: 12 ± 2 kJ/mol